Lowest calculated barriers found (gas phase, no zero-point energy; relative to separate molecules; from a machine-learned potential)

reaction, barrier, reaction energy (kJ/mol)
CC1(C)PC1N.CC=C=C=CO >> CC=C=C[C@@H](O)P1[C@@H](N)C1(C)C  123 ± 9  -118 ± 4